[1,3] hydrogen shift, calculated (electronic energies, gas phase; closed-shell steps only; machine-learned potential, ±0.6 kcal/mol)

(barrier, reaction energy; kcal/mol)
- [BH3-][O+]=S(=O)(Cl)CSC → BO[SH](=O)(Cl)CSC: 28, 15
- CC(C)CC(=O)C(=O)O → CC(C)/C=C(\O)C(=O)O: 78, 3
- COC(=O)CC(=O)C(=O)O → CO/C(O)=C/C(=O)C(=O)O: 67, 15
- CC(=O)NCC(=O)C(=O)O → C=C(O)NCC(=O)C(=O)O: 73, 27
- C=C=C=CC(C=O)OC → C=C=C=C/C(=C\O)OC: 70, 0
- CSCC(=O)C(=O)O → CS/C=C(/O)C(=O)O: 71, 3
- C=C(NCC)C(C)[SiH3] → CC/N=C(/C)C(C)[SiH3]: 62, -3
- CCS/C(=C/O)CC → CCSC(C=O)CC: 64, -7
- C[C@@]1(O)CSN[C@H](S)C1 → C[C@@]1(O)CS[NH2+][C@H]([S-])C1: 33, 21
- C[C@@H](O)[C@@H](N)[C@](C)(N)F → C[C-](O)[C@@H]([NH3+])[C@](C)(N)F: 71, 67
- CCCN(CC)NN=S → CCCN(CC)/N=N/S: 24, -12
- O=C1CC=CC(Br)S1 → OC1=CC=CC(Br)S1: 65, 9
- CC(N)N(P)N(C)SC=N → CC(N)N([PH-])[NH+](C)SC=N: 44, 41
- CC(=O)[C@@]1(NC=S)C[C@H]1C → C=C(O)[C@@]1(NC=S)C[C@H]1C: 71, 14
- C=C(S)C(=C=O)N1CC1 → CC(=S)C(=C=O)N1CC1: 50, -9
- COC(N)C/C(C)=C(/C)O → CO[C@@H](N)C[C@H](C)C(C)=O: 66, -8
- NSO/N=C1/C=C(O)CC1 → NSO/N=C1\CCC(=O)C1: 67, -3
- CCC(=C=O)C#CC#N → C/C=C(/C#CC#N)C=O: 70, 0
- O=C(O)C(=O)Cc1ccncc1 → O=C(O)/C(O)=C/c1ccncc1: 71, -3
- O=C(O)C(=O)CC(F)(F)F → O=C(O)/C(O)=C/C(F)(F)F: 73, 4
- C=C(C)C(C)=C=C(C)N → C=C(N)/C=C(/C)C(=C)C: 62, -11
- O=C(O)C(=O)CCO → O=C(O)/C(O)=C/CO: 76, 5
- N=C1[C@@H]2CPOC(=N[C@@H]1S)O2 → N=C1[C@@H]2CPOC(=[NH+][C@@H]1[S-])O2: 33, 20
- C=C1CCC(C)CN1 → CC1=NCC(C)CC1: 61, -5
- C=CC#CN(S)C(=C)O → C=CC#CN(S)C(C)=O: 49, -22